Hydrogen shift, calculated barrier and reaction energy (gas phase, no zero-point energy; closed-shell steps only; machine-learned potential)

barrier, reaction energy in kcal/mol
- S=CC1=CCCO1 → [S-]/C=C1\CCC=[O+]1: 63.3 ± 0.5, 28.5 ± 2.1
- Cl/N=N\[N+]1=CSC[CH-]1 → Cl/N=N\N1C=CSC1: 33.3 ± 0.6, -38.3 ± 0.6
- C=C1CONC1(C)S → C=C1[CH-]O[NH2+]C1(C)S: 72.4 ± 0.6, 63.6 ± 0.6
- CC1=C(Cl)OCCN1C → CC1=C(Cl)O[CH-]C[NH+]1C: 77.0 ± 0.6, 67.0 ± 0.6
- CC1([SiH3])NCCC(=S)C1=O → CC1([SiH3])[NH2+]CC=C([S-])C1=O: 50.7 ± 0.7, 30.0 ± 0.8
- C=C1NCCB1COC → C=C1[NH2+]CC=[B-]1COC: 57.6 ± 0.7, 31.1 ± 0.6
- CC1C=NP(ON)N(N)C1 → CC1=C[N-]P(ON)[NH+](N)C1: 54.7 ± 0.7, 15.9 ± 0.7
- Cc1[n+]#csc1-c1nsnc1[O-] → C=C1N=[C-][S+]=C1c1nsnc1O: 30.2 ± 2.2, -2.5 ± 2.2
- CCC1CCNOC1 → CCC1[CH-]C[NH2+]OC1: 77.9 ± 0.6, 73.7 ± 0.6
- CC1NC[SiH2]1 → CC1[NH2+]C[SiH-]1: 52.5 ± 0.3, 28.5 ± 0.4